Substituent effects on [R]C=CC(C)=O with ozone ([3+2] cycloaddition), computed (gas phase, electronic energies; relative to separate molecules; lowest routes found)

R = 2-furyl: CC(=O)/C=C/c1ccco1.O=[O+][O-] → CC(=O)[C@@H]1OOO[C@H]1c1ccco1

barrier, eV
C#CC/C=C/C(C)=O.O=[O+][O-] → C#CC[C@@H]1OOO[C@H]1C(C)=O: 0.20 ± 0.02
CC(=O)/C=C/Br.O=[O+][O-] → CC(=O)[C@@H]1OOO[C@H]1Br: 0.21 ± 0.04
CC(=O)/C=C/[SiH3].O=[O+][O-] → CC(=O)[C@@H]1OOO[C@H]1[SiH3]: 0.07 ± 0.03
CC(=O)/C=C/c1ccco1.O=[O+][O-] → CC(=O)[C@@H]1OOO[C@H]1c1ccco1: 0.17 ± 0.03
CC(=O)/C=C/C(=O)O.O=[O+][O-] → CC(=O)[C@@H]1OOO[C@H]1C(=O)O: 0.15 ± 0.02
C=CC(C)=O.O=[O+][O-] → CC(=O)C1COOO1: 0.10 ± 0.02
C=C/C=C/C(C)=O.O=[O+][O-] → C=C[C@@H]1OOO[C@H]1C(C)=O: 0.11 ± 0.02
CC(=O)/C=C/C=O.O=[O+][O-] → CC(=O)[C@@H]1OOO[C@H]1C=O: 0.20 ± 0.02